Computed reactions, easiest found (gas phase, electronic energies; relative to separate molecules; products apart, ions in contact)

product, barrier, reaction energy (kcal/mol)

# BrCCC1=CS1.O=NOF
O=NO[S+]1[CH-]C1(F)CCBr	8.5 ± 0.7	-70.6 ± 0.7
FC1[S+]=C1CCBr.O=N[O-]	12.8 ± 1.0	-64.3 ± 0.7  (halogen transfer)
O=N[C@@H]1S[C@]1(CCBr)OF	13.2 ± 0.7	-48.6 ± 0.7

---

# OC1(S)CN1
NCC(O)=S	29.7 ± 0.4	-27.2 ± 0.3
O.S=C1CN1	40.6 ± 0.4	14.6 ± 0.3  (loss of water)
NCC(=O)S	41.4 ± 0.4	-29.4 ± 0.3
[CH2-]/[NH+]=C(/O)S	43.1 ± 0.4	22.2 ± 0.4  (ring opening)
[CH2-]/[NH+]=C(\O)S	47.1 ± 0.4	21.6 ± 0.3  (ring opening)
O=C1CN1.S	51.7 ± 0.4	14.5 ± 0.3  (loss of hydrogen sulfide)
CNC(O)=S	58.0 ± 0.4	-38.4 ± 0.3
O.SC1=NC1	63.5 ± 0.3	17.4 ± 0.3  (loss of water)

---

# S=C1CCNCO1
O=C1CCNCS1	27.8 ± 0.5	-11.6 ± 0.5  ([1,3] shift of a group)
C=O.S=C1CCN1	59.0 ± 0.5	27.6 ± 0.5  (loss of formaldehyde)
SC1=CCNCO1	59.3 ± 0.5	7.1 ± 0.5  ([1,3] hydrogen shift)
O=CNCCC=S	60.9 ± 0.5	-4.4 ± 0.5

---

# C=C=C1O[C@@](C)(S)N=N[C@H]1O
C=C=C1O[C@@](C)([S-])[NH+]=N[C@H]1O	28.2 ± 0.8	17.6 ± 0.8  ([1,3] hydrogen shift)
C=CC(=O)C(O)/N=N\C(C)=S	29.3 ± 0.8	-20.9 ± 0.8
C=C=C(O)C(O)/N=N\C(C)=S	39.2 ± 0.8	8.5 ± 0.8
C=C=C(C=O)OC(C)(S)N=N	41.9 ± 0.8	6.7 ± 0.8
C.C=C=C1OC(S)=NN=C1O	67.7 ± 0.8	-6.0 ± 0.8  (loss of methane)